Computed barriers and reaction energies (gas phase, electronic energies; products apart, ions in contact; from a machine-learned potential, ±0.6 kcal/mol)

CCN[C:1](C)(CC)[Cl:2]>>CC/[NH+]=[C:1](/C)CC.[Cl-:2]
broken C1–Cl2
barrier 17 kcal/mol, energy change 4 kcal/mol

CCN[C:1](C)([Cl:2])[CH2:3]C>>CCN/[C:1](C)=[CH:3]\C.[ClH:2]
broken C1–Cl2, C3–H4; formed Cl2–H4
barrier 22 kcal/mol, energy change 21 kcal/mol

CC[NH:1][C:2](CC)([CH3:3])[Cl:4]>>CC[NH:1][C:2](CC)=[CH2:3].[ClH:4]
broken N1–H5, C2–Cl4, C3–H6; formed N1–H6, Cl4–H5
barrier 74 kcal/mol, energy change 21 kcal/mol

CCC(C)(Cl)[NH:3][CH2:2][CH3:1]>>CCC(C)(Cl)[NH2:3].[CH2:1]=[CH2:2]
broken C1–H4, C2–N3; formed N3–H4
barrier 80 kcal/mol, energy change 20 kcal/mol

---

CCCC(=[C:1]=O)[CH:2](F)[Br:3]>>CCC/C([C:1](=O)[Br:3])=[CH:2]\F
broken C2–Br3; formed C1–Br3
barrier 25 kcal/mol, energy change -12 kcal/mol

C[CH2:1]C[C:2](C(F)Br)=[C:3]=O>>C[C@@H:1]1C[C@:2]1([C@@H](F)Br)[CH:3]=O
broken C1–H4; formed C1–C2, C3–H4
barrier 56 kcal/mol, energy change 3 kcal/mol

FC(Br)C(CC[CH3:1])=[C:2]=[O:3]>>FC(Br)C1=[C:2]([OH:3])[CH2:1]CC1
broken C1–H4; formed C1–C2, O3–H4
barrier 71 kcal/mol, energy change -13 kcal/mol

C[CH2:1][CH2:2][C:3](=C=[O:4])C(F)Br>>C[CH:1]=[CH2:2].FC(Br)[C:3]#C[OH:4]
broken C1–H5, C2–C3; formed O4–H5
barrier 73 kcal/mol, energy change 58 kcal/mol

C[CH2:1][CH2:2]C(C(F)Br)=[C:3]=O>>C[CH2:1][C:3](=O)C(C(F)Br)=[CH2:2]
broken C1–C2; formed C1–C3
barrier 86 kcal/mol, energy change -4 kcal/mol